Isomers, calculated energies in kcal/mol (gas phase, electronic energies; best shapes found)

| isomer | energy |
|---|---|
| CC1(C)CCOC1=O | 0.0 |
| COC(=O)C1(C)CC1 | 22.3 ± 0.3 |
| COC1=C(C)CCO1 | 38.2 ± 0.3 |

| isomer | energy |
|---|---|
| COC1=CCC(C)=C1N | 0.0 |
| COC1=CC=C(C)C1N | 7.3 ± 0.7 |
| C=C1C(C)=C(N)C1OC | 26.3 ± 0.7 |
| COC1=C(N)[C@]2(C)C[C@H]12 | 48.0 ± 0.7 |

| isomer | energy |
|---|---|
| C[C@H]1N[C@H](F)S1 | 0.0 |
| C/C=[NH+]/C(F)[S-] | 19.2 ± 0.4 |
| C/C=[NH+]\C(F)[S-] | 20.2 ± 0.4 |
| CC([S-])/[NH+]=C/F | 25.5 ± 0.4 |
| CC([S-])/[NH+]=C\F | 29.4 ± 0.4 |

| isomer | energy |
|---|---|
| BN1C=C(C)SC1 | 0.0 |
| C=NBCC(C)=S | 9.2 ± 0.5 |
| C=[N+]1CC2(C)S[BH-]12 | 20.5 ± 0.5 |
| CC12CN3C[S+]1[BH-]32 | 32.3 ± 0.5 |

| isomer | energy |
|---|---|
| C=CC(=O)CF | 0.0 |
| C=C(O)/C=C\F | 5.5 ± 0.4 |
| C=C1OCC1F | 19.5 ± 0.4 |
| O=C1CC1CF | 21.7 ± 0.4 |
| C#CC(O)CF | 27.2 ± 0.4 |
| C=C1OC1CF | 30.0 ± 0.4 |

| isomer | energy |
|---|---|
| CCC1=CCC(=S)CC1C | 0.0 |
| CCC1=CCC(S)=CC1C | 2.1 ± 0.7 |
| C=C/C(=C\CC(=C)S)CC | 23.8 ± 0.7 |
| CC[C@]12S[C@@]3(C[C@@H]1C)C[C@H]32 | 59.5 ± 0.8 |